Calculated reaction energies (gas phase, electronic energies; reactants and products apart; closed-shell steps only; from a machine-learned potential, ±0.6 kcal/mol)

C1OC1[N:4]=[NH:3].OC[CH:1]=C(O)[OH:2]>>OC[C@@H:1](C(O)=[O:2])[NH:3][NH:4][C@H]1CO1
broken O2-H5; formed C1-N3, H5-N4
energy change -36 kcal/mol

C1O[CH:4]1N=[NH:3].OC[CH:1]=[C:2](O)O>>OC[CH:1]([CH:2](O)O)[NH:3]/N=[C:4]1/CO1
broken C4-H5; formed C1-N3, C2-H5
energy change -17 kcal/mol

C1O[CH:4]1N=[NH:3].OC[CH:1]=[C:2](O)O>>OC[CH2:1][C:2](O)(O)[NH:3]/N=[C:4]1\CO1
broken C4-H5; formed C1-H5, C2-N3
energy change -20 kcal/mol

C1O[CH:4]1N=[NH:3].OC[CH:1]=[C:2](O)O>>OC[CH:1]([CH:2](O)O)[NH:3]/N=[C:4]1\CO1
broken C4-H5; formed C1-N3, C2-H5
energy change -16 kcal/mol

CC[C:1](=[O:2])[N:3]=C=[C:4]=O>>CC[C:1][O:2][C:4](=O)C#[N:3]
broken C1-N3; formed O2-C4
energy change 20 kcal/mol

OC1C[N:2]([OH:3])C=[CH:1]1>>O[C@@H]1C[N:2]=C[C@@H:1]1[OH:3]
broken N2-O3; formed C1-O3
energy change -36 kcal/mol

O[CH:1]1C=C[N:2]([OH:3])C1>>O[C:1]1=CC=[N:2]C1.[OH2:3]
broken C1-H4, N2-O3; formed O3-H4
energy change -32 kcal/mol

OC1C=C[N:1]([OH:2])[CH2:3]1>>OC1C=C[N:1]=[CH:3]1.[OH2:2]
broken N1-O2, C3-H4; formed O2-H4
energy change -21 kcal/mol

ON1C=C[CH:2]([OH:1])[CH2:3]1>>On1cc[cH:2][cH:3]1.[OH2:1]
broken O1-C2, C3-H4; formed O1-H4
energy change -5 kcal/mol

OC1CN([OH:3])[CH:2]=[CH:1]1>>O[C@@H]1CN2[C@H:2]([CH2:1]1)[O:3]2
broken O3-H4; formed C1-H4, C2-O3
energy change 7 kcal/mol

NCC1=[C:1]=C([SH:2])OCO1>>NCC1=[CH:1]C(=[S:2])OCO1
broken S2-H3; formed C1-H3
energy change -55 kcal/mol

NC[C:1]1=C=C(S)[O:2][CH2:3][O:4]1>>NC[C:1]#CC(S)=[O:2].[CH2:3]=[O:4]
broken C1-O4, O2-C3
energy change -10 kcal/mol

NCC1=C=[C:1](S)[O:2][CH2:3][O:4]1>>NCC(C#[C:1]S)=[O:4].[O:2]=[CH2:3]
broken C1-O2, C3-O4
energy change -6 kcal/mol

Nc1ccc(C2C=C2C([NH2:1])=[O:2])cc1>>Nc1ccc(C2C=C2C(=[NH:1])[OH:2])cc1
broken N1-H3; formed O2-H3
energy change 11 kcal/mol

NC(=O)C1=[CH:1][CH:2]1[c:3]1ccc(N)c[cH:4]1>>NC(=O)C1=[CH:2][C@:3]23C=CC(N)=C[C@H:4]2[C@H:1]13
broken C1-C2; formed C1-C3, C1-C4
energy change 20 kcal/mol

Nc1ccc([CH:1]2C=C2[C:2](=O)[NH2:3])cc1>>Nc1ccc([C:1]2=CC2=[C:2]=O)cc1.[NH3:3]
broken C1-H4, C2-N3; formed N3-H4
energy change 47 kcal/mol

CC[CH:1]([NH2:2])[N:3](N)CC>>CC[CH:1]=[NH:2].CC[NH:3]N
broken C1-N3, N2-H4; formed N3-H4
energy change 18 kcal/mol

CC[N:3](N)[CH:2](N)[CH2:1]C>>C/[CH:1]=[CH:2]/N.CC[NH:3]N
broken C1-H4, C2-N3; formed N3-H4
energy change 21 kcal/mol